Calculated reactions, lowest barriers found (gas phase, electronic energies; reactants and products apart; closed-shell steps only)

{
 "reactant": "CCC[C@@H](C)[C@](C)(O)CC",
 "reactions_kcal_mol": [
  {
   "product": "C.CCCC(C)C(=O)CC",
   "barrier": 85.1,
   "reaction_energy": 4.4,
   "error": 0.4,
   "type": "loss of methane"
  },
  {
   "product": "CC.CCCC(C)C(C)=O",
   "barrier": 85.7,
   "reaction_energy": 7.0,
   "error": 0.4,
   "type": "loss of ethane"
  },
  {
   "product": "C/C=C(\\C)O.CCCCC",
   "barrier": 86.3,
   "reaction_energy": 19.3,
   "error": 2.0
  },
  {
   "product": "CCC(C)=O.CCCCC",
   "barrier": 86.5,
   "reaction_energy": 7.7,
   "error": 0.4
  },
  {
   "product": "C=C(O)CC.CCCCC",
   "barrier": 111.5,
   "reaction_energy": 19.4,
   "error": 0.4
  }
 ]
}

---

{
 "reactant": "CC(C)OC(=O)CCO",
 "reactions_kcal_mol": [
  {
   "product": "C=C(O)OC(C)C.C=O",
   "barrier": 49.8,
   "reaction_energy": 47.2,
   "error": 0.4,
   "type": "loss of formaldehyde"
  },
  {
   "product": "C=CC.O=C(O)CCO",
   "barrier": 54.7,
   "reaction_energy": 19.2,
   "error": 0.4,
   "type": "loss of propene"
  },
  {
   "product": "C=CC(=O)OC(C)C.O",
   "barrier": 64.9,
   "reaction_energy": 14.1,
   "error": 0.4,
   "type": "loss of water"
  },
  {
   "product": "CC(C)O/C(O)=C\\CO",
   "barrier": 75.8,
   "reaction_energy": 29.7,
   "error": 0.4,
   "type": "[1,3] hydrogen shift"
  },
  {
   "product": "CC(C)O/C(O)=C/CO",
   "barrier": 77.3,
   "reaction_energy": 27.2,
   "error": 0.4,
   "type": "[1,3] hydrogen shift"
  },
  {
   "product": "CC(C)O.O=C=CCO",
   "barrier": 80.9,
   "reaction_energy": 43.8,
   "error": 0.4
  },
  {
   "product": "C=O.CC(=O)OC(C)C",
   "barrier": 95.7,
   "reaction_energy": 20.6,
   "error": 0.4,
   "type": "loss of formaldehyde"
  }
 ]
}

---

{
 "reactant": "C=C(Cl)C(F)C[SiH2]N",
 "reactions_kcal_mol": [
  {
   "product": "C=CC(=C)Cl.N[SiH2]F",
   "barrier": 30.2,
   "reaction_energy": -25.9,
   "error": 0.6
  },
  {
   "product": "C=C(Cl)/C=C/[SiH2]N.F",
   "barrier": 60.1,
   "reaction_energy": 9.9,
   "error": 0.6,
   "type": "loss of hydrogen fluoride"
  },
  {
   "product": "C=C(F)C(Cl)C[SiH2]N",
   "barrier": 70.9,
   "reaction_energy": 0.2,
   "error": 0.6
  },
  {
   "product": "C[C@@]1(Cl)[C@H](F)C[Si@@H]1N",
   "barrier": 71.9,
   "reaction_energy": -9.4,
   "error": 0.6
  },
  {
   "product": "C#CC(F)C[SiH2]N.Cl",
   "barrier": 76.0,
   "reaction_energy": 33.6,
   "error": 0.6,
   "type": "loss of hydrogen chloride"
  },
  {
   "product": "C=C=C(F)C[SiH2]N.Cl",
   "barrier": 80.8,
   "reaction_energy": 33.0,
   "error": 0.6,
   "type": "loss of hydrogen chloride"
  }
 ]
}

---

{
 "reactant": "CCC(F)S.O=C1CPC1",
 "reactions_kcal_mol": [
  {
   "product": "CCC(F)SC1(O)CPC1",
   "barrier": 35.6,
   "reaction_energy": -10.2,
   "error": 0.7,
   "type": "addition"
  },
  {
   "product": "CCC(F)SC(=O)CPC",
   "barrier": 65.1,
   "reaction_energy": -26.9,
   "error": 0.7
  },
  {
   "product": "CCC(F)(S)C(=O)CPC",
   "barrier": 79.8,
   "reaction_energy": -22.2,
   "error": 0.7
  }
 ]
}